Computed reactions and barriers (gas phase, electronic energies; reactants and products apart; from a machine-learned potential, ±0.8 kcal/mol)

C=C1C[C:1]1=[S:2].O[C:3]1=[C:4](O)NC1>>C=C1C[C@@:1]12[S:2][C@:4]1(O)NC[C@:3]21O
formed C1-C3, S2-C4
ΔE -45.5 kcal/mol   Ea = -4.8 kcal/mol

C1C(=[CH2:1])C1=[S:2].C1NC([OH:4])=C1[OH:3]>>C1C([CH3:1])=C1[SH:2].C1NC(=[O:4])C1=[O:3]
broken O3-H5, O4-H6; formed C1-H6, S2-H5
ΔE -37.9 kcal/mol   Ea = 7.0 kcal/mol

C1C(=[CH2:1])C1=[S:2].O[C:3]1=[C:4](O)NC1>>O[C@:3]12CN[C@@:4]1(O)[CH2:1]C1=C(C1)[S:2]2
formed C1-C4, S2-C3
ΔE -40.3 kcal/mol   Ea = 19.1 kcal/mol